Calculated reactions and barriers (gas phase, no zero-point energy; relative to separate molecules; from a machine-learned potential, ±0.03 eV)

CSC(C)[CH3:2].NO[C:1]#CSBr>>CS[C@@H](C)[CH2:2][C@H:1]([C]SBr)ON
broken C2–H3; formed C1–C2, C1–H3
Ea = 1.56 eV, reaction energy -1.13 eV